Calculated barriers for different R in [R]CS(=O)(=O)Cl with cyanide (substitution at sulfur) (electronic energies, gas phase; relative to the pair in contact; products in contact; lowest routes found; from a machine-learned potential, ±3 kJ/mol)

R = methyl: CCS(=O)(=O)Cl.[C-]#N → CCS(=O)(=O)C#N.[Cl-]

barrier, reaction energy (kJ/mol)
allyl: 33, -66
methoxy: 35, -27
bromo: 36, -60
H: 37, -59
methyl: 38, -57
isopropyl: 41, -54
carbamoyl: 56, -68
dimethylphosphino: 66, -49